Lowest calculated barriers found (electronic energies, gas phase; relative to separate molecules; products apart, ions in contact; machine-learned potential)

Reactions of C=CC=C.CC(=O)OC1CO1
- C[C@]1(O[C@H]2CO2)CC=CCO1: barrier 40.2 ± 0.4 kcal/mol, ΔE = -9.2 ± 0.5 kcal/mol
- C/C=C\C[C@H]1O[C@@H]1OC(C)=O: barrier 55.7 ± 0.4 kcal/mol, ΔE = -24.9 ± 0.4 kcal/mol
- C=C=CC[C@](C)(O)O[C@H]1CO1: barrier 58.7 ± 0.5 kcal/mol, ΔE = 11.6 ± 0.4 kcal/mol

---

Reactions of CC1SCCC(Cl)(Cl)N1C
- CC1SCC=C(Cl)N1C.Cl: barrier 22.8 ± 0.7 kcal/mol, ΔE = 18.0 ± 0.7 kcal/mol
- C=CSCC/C(Cl)=N/C.Cl: barrier 49.8 ± 0.7 kcal/mol, ΔE = 22.1 ± 0.7 kcal/mol
- C=CN(C)C(Cl)(Cl)CCS: barrier 59.4 ± 0.8 kcal/mol, ΔE = 18.9 ± 0.7 kcal/mol
- CC1SCC=C(Cl)[NH+]1C.[Cl-]: barrier 78.4 ± 0.7 kcal/mol, ΔE = 40.1 ± 0.7 kcal/mol

---

Reactions of OCC1CSN(CCl)C1=S
- C=[N+]1SC[C@H](CO)[C@]1([S-])Cl: barrier 40.1 ± 0.7 kcal/mol, ΔE = 31.9 ± 0.7 kcal/mol
- C=O.SC1=CCSN1CCl: barrier 48.3 ± 0.7 kcal/mol, ΔE = 37.9 ± 0.7 kcal/mol
- S[C@]12OC[C@H]1CSN2CCl: barrier 52.5 ± 0.7 kcal/mol, ΔE = 24.2 ± 0.7 kcal/mol
- OCC1=C(S)N(CCl)SC1: barrier 56.1 ± 0.7 kcal/mol, ΔE = 15.7 ± 0.7 kcal/mol
- OCC1CSN=C1SCCl: barrier 66.3 ± 0.7 kcal/mol, ΔE = 5.0 ± 0.7 kcal/mol
- C=O.S=C1CCSN1CCl: barrier 97.0 ± 0.7 kcal/mol, ΔE = 22.6 ± 0.7 kcal/mol

---

Reactions of C/N=C/N(C)N.F/C=C\C(S)N1OS1
- C=N[C@H]([C@@H](CF)[C@H](S)N1OS1)N(C)N: barrier 40.7 ± 1.0 kcal/mol, ΔE = -17.7 ± 1.0 kcal/mol

---

Reactions of C1CO1.O
- OCCO: barrier 50.9 ± 0.2 kcal/mol, ΔE = -25.9 ± 0.2 kcal/mol
- O=CCO.[H][H]: barrier 63.9 ± 0.2 kcal/mol, ΔE = -1.4 ± 0.2 kcal/mol

---

Reactions of C[C@]1(S)[BH2-][N+]2=C=CC[C@@]21Cl
- BN=C=CC/C(Cl)=C(\C)S: barrier 2.5 ± 2.1 kcal/mol, ΔE = -64.3 ± 2.2 kcal/mol
- CC(S)B[N+]1=C(Cl)CC=[C-]1: barrier 16.2 ± 2.1 kcal/mol, ΔE = -26.0 ± 2.2 kcal/mol
- C[C@]1(S)BN2C=CC[C@@]21Cl: barrier 29.7 ± 2.1 kcal/mol, ΔE = -81.7 ± 2.2 kcal/mol